Easiest reactions found, calculated (gas phase, no zero-point energy; products apart; machine-learned potential, ±0.7 kcal/mol)

product, barrier, reaction energy (kcal/mol)

C[C@@]1(Cl)N[C@H](N)C[C@]1(C)F
C=C1N[C@H](N)C[C@]1(C)F.Cl	22.5	+19.0
CC1=N[C@H](N)C[C@]1(C)F.Cl	43.4	+11.2
CC1=C[C@@H](N)N[C@@]1(C)Cl.F	64.6	+11.9
C[C@@]1(Cl)NC=C[C@]1(C)F.N	71.8	+19.4